Calculated relative energies of isomers, kcal/mol (gas phase, electronic energies; best shapes found; ±0.6 kcal/mol)

CC1CNCCC1=N  0
C[C@@H]1CN[C@@H](C)C1=N  2
CCCNC(C)C#N  3
C/C=N/CC(C)C=N  15
C=CC(=N)C(C)CN  15
C=NC(C)C(=N)CC  16
CC1=C([NH-])C(C)[NH2+]C1  47

BNC(C)C(C)C  0
BNCCC(C)C  2
[BH3-]/[NH+]=C(/C)C(C)C  28
[BH3-]/[NH+]=C/CC(C)C  30
[BH3-][NH+](C=C)C(C)C  41
[BH3-][NH+]1CC1C(C)C  44

C/C(C=C=S)=N\N1BOO1  0
C=C(C#CS)/N=N/BOO  2
C/C(C#CS)=N\N1BOO1  17

C[C@]1(Br)C=CC[C@@]1(C)N  0
CC(=N)C/C=C\C(C)Br  12
C[C@]1(Br)C[C@@H]2C[C@@]1(C)N2  15

C[SiH2]C1=CSC(C=S)=CC1C  0
C[SiH2][C@@]12CSC(=C=S)[C@@H]1[C@@H]2C  19
C[SiH2][C@@]12SC=C3S[C@@H]1[C@H](C)[C@H]32  56

CC(=O)C1C=C2CN=C2CC1  0
C=NC1=C=CC(C(C)=O)CC1  27
C/N=C1/C2=C[C@@H](C(C)=O)C[C@H]21  46